Easiest reactions found, calculated (electronic energies, gas phase; reactants and products apart; closed-shell steps only; machine-learned potential, ±0.7 kcal/mol)

reaction, barrier, reaction energy (kcal/mol)
CO[C@@]1(O[C@@H](C)NO)CCN1>>COC1(OC(C)=N)CCN1.O  64  -32
CO[C@@]1(O[C@@H](C)NO)CCN1>>C=C(OC)OC(C)NO.C=N  70  23
CO[C@@]1(O[C@@H](C)NO)CCN1>>C.COC1(O/C=N\O)CCN1  105  12
C[C@@H]1BSO[C@@](C)(O)C1>>BSOC(C)(O)CC=C  42  28
C[C@@H]1BSO[C@@](C)(O)C1>>CC(=O)CC(C)BSO  42  7
C[C@@H]1BSO[C@@](C)(O)C1>>C=C(O)CC(C)BSO  56  18
C[C@@H]1BSO[C@@](C)(O)C1>>C/C(O)=C/C(C)BSO  58  18
C[C@@H]1BSO[C@@](C)(O)C1>>C[C@H]1C[C@](C)(O)OB1S  66  -53
C=CNC(C)C.CC1NC=CO1>>CC(C)N[C@@H](C)[C@H]1C=N[C@@H](C)O1  34  -32